Isomers by computed energy, kcal/mol (gas phase, no zero-point energy; best shapes found; machine-learned potential)

isomer,energy
C=C(CC)C/N=C(/C)OC,0.0
C=CC(C)C/N=C(/C)OC,1.3 ± 0.7
CO/C(C)=N\CC1CCC1,5.7 ± 0.7

isomer,energy
CC=C=CC=O,0.0
O=CC=C1CC1,6.6 ± 0.2
O/C=C\C1=CC1,25.2 ± 0.2
OCC=C1C=C1,40.0 ± 0.2

isomer,energy
CO/C(C)=N\[SiH2]C,0.0
CC(=O)N(C)C[SiH3],9.4 ± 0.5
CO/C(C)=N/C[SiH3],27.7 ± 0.5

isomer,energy
C/N=C(\C=C/O)OC,0.0
C/N=C(\CC=O)OC,0.2 ± 0.6
CN/C(=C/C=O)OC,3.5 ± 0.6
C=NC1(OC)CCO1,20.6 ± 0.6
C=N[C@@]1(OC)C[C@H]1O,28.7 ± 0.6

isomer,energy
C[C@@H]1C[C@@H](O)SN1,0.0
OC1CCCNS1,2.0 ± 0.5
NSC1CCCO1,6.7 ± 0.5
C=CCC(O)SN,14.1 ± 0.5
C[C@@H]1C[C@H](SN)O1,20.6 ± 0.5

isomer,energy
COC1=NC(CCO)ON(O)C1,0.0
CO/C(C[N+](=O)[O-])=N/CCCO,3.2 ± 0.8
COC(CN([O-])O)=[N+]=CCCO,63.5 ± 2.2

isomer,energy
COC1(CCC(C)=O)N=CCO1,0.0
CO/C(CCC(C)=O)=N/CC=O,0.4 ± 0.8
CO/C(C/C=C(/C)O)=N/CC=O,10.4 ± 0.8

isomer,energy
CC1([C@@]23C=NC[C@]2(C)S3)CC1,0.0
C=C1CNC=C(C2(C)CC2)S1,7.7 ± 0.8
CC1=[S+][C-](C2(C)CC2)C=NC1,27.4 ± 0.8
C=C1[CH-][NH+]=CC(C2(C)CC2)S1,28.8 ± 0.8
C=CS/C(=C\N=C)C1(C)CC1,29.5 ± 0.8

isomer,energy
C/C(O)=C(\C)C1=CCC(=S)C1,0.0
C/C(O)=C(/C)C1=CCC(=S)C1,1.5 ± 0.8
CC(=O)C(C)=C=CCC(C)=S,17.4 ± 0.8
C=C(S)CC=C=C(C)C(C)=O,21.8 ± 0.8
C=C(O)C(C)=C=CCC(C)=S,29.7 ± 0.8
C=C1CC=C=C(C)C(C)(O)S1,30.3 ± 0.8
C=C1C=C[C-]=C(C)C(C)(O)[SH+]1,88.6 ± 0.8

isomer,energy
C/N=C(/C)NCO,0.0
C=C(NC)NCO,3.5 ± 0.5
C=C([N-]CO)[NH2+]C,42.5 ± 0.5